Computed reactions, easiest found (electronic energies, gas phase; relative to separate molecules; products apart, ions in contact; closed-shell steps only; machine-learned potential)

From NC([O-])(F)CC(F)(F)F

| product | barrier (kJ/mol) | reaction energy (kJ/mol) |
|---|---|---|
| F.N=C([O-])CC(F)(F)F | 7 ± 3 | -85 ± 3 |
| N.[O-]/C(F)=C/C(F)(F)F | 174 ± 3 | -17 ± 3 |

From COC1(C(=S)CCBr)CO1

| product | barrier (kJ/mol) | reaction energy (kJ/mol) |
|---|---|---|
| COC(C=O)C(=S)CCBr | 189 ± 3 | -63 ± 3 |
| COC12CO[S+]1[C-]2CCBr | 203 ± 3 | 145 ± 3 |
| C=O.S/C(CCBr)=C1/CO1 | 217 ± 3 | 101 ± 3 |
| Br.C=CC(=S)C1(OC)CO1 | 235 ± 3 | 80 ± 3 |

From CN(C)/C(Cl)=N\CCl

| product | barrier (kJ/mol) | reaction energy (kJ/mol) |
|---|---|---|
| C=NC(Cl)(Cl)N(C)C | 146 ± 2 | 22 ± 2 |
| C=N/C(Cl)=N/C.CCl | 203 ± 2 | 61 ± 2 |

From CCC1=NN(C)COC1(C)O

| product | barrier (kJ/mol) | reaction energy (kJ/mol) |
|---|---|---|
| C=O.CCC(/N=N/C)=C(\C)O | 175 ± 3 | 124 ± 3 |
| CC/C(=N/N(C)CO)C(C)=O | 191 ± 3 | 48 ± 3 |
| C=O.CCC(/N=N/C)=C(/C)O | 204 ± 3 | 136 ± 3 |
| C=O.CCC(/N=N/C)C(C)=O | 265 ± 3 | 120 ± 3 |
| [CH]N(C)/N=C(/CC)C(C)(O)O | 311 ± 3 | 215 ± 3 |

From CO/N=C1/COC1(C)NN

| product | barrier (kJ/mol) | reaction energy (kJ/mol) |
|---|---|---|
| CO/N=C(CO)\C(C)=N\N | 172 ± 3 | -81 ± 3 |

From CN[Si](C)(F)ON

| product | barrier (kJ/mol) | reaction energy (kJ/mol) |
|---|---|---|
| CNO[Si](C)(N)F | 188 ± 9 | -29 ± 2 |
| CN[Si](N)(F)OC | 236 ± 9 | -216 ± 2 |
| CN[Si](C)(F)NO | 257 ± 2 | 58 ± 2 |
| C[NH+](N)[Si](C)([O-])F | 259 ± 9 | 1 ± 2 |
| CN[Si]1(C)NO1.F | 280 ± 2 | 260 ± 2 |
| C/N=[Si](/C)ON.F | 347 ± 2 | 378 ± 2 |

From CC1=C(C)OCNC1

| product | barrier (kJ/mol) | reaction energy (kJ/mol) |
|---|---|---|
| C=C(C)C(C)=O.C=N | 161 ± 2 | 85 ± 2 |
| C=NC/C(C)=C(/C)O | 197 ± 2 | 44 ± 2 |
| C=NCC(C)C(C)=O | 222 ± 2 | 7 ± 2 |
| C=C=C(C)CNCO | 343 ± 2 | 123 ± 2 |

From O=C=C(S)C=O

| product | barrier (kJ/mol) | reaction energy (kJ/mol) |
|---|---|---|
| O=C=C([S-])C=[OH+] | 61 ± 2 | 49 ± 2 |
| O=C1OC=C1S | 69 ± 2 | 61 ± 2 |
| O=CC1SC1=O | 197 ± 2 | 16 ± 2 |
| O=C=C=COS | 248 ± 2 | 162 ± 2 |
| O=CC([S-])=C=[OH+] | 276 ± 9 | 238 ± 9 |
| [O-]/C=C1\C2O[S+]12 | 277 ± 2 | 126 ± 2 |

From C=C1CCC(C)(CC)C1

| product | barrier (kJ/mol) | reaction energy (kJ/mol) |
|---|---|---|
| C=C(C)CCC(=C)CC | 280 ± 2 | 64 ± 2 |
| C[C@@H]1[C@@]2(C)CC[C@]1(C)C2 | 400 ± 2 | 25 ± 2 |
| C=C(CC)CC(=C)CC | 452 ± 2 | 63 ± 2 |

From FC1C=NCC1

| product | barrier (kJ/mol) | reaction energy (kJ/mol) |
|---|---|---|
| C1=CCN=C1.F | 244 ± 2 | 28 ± 2 |
| C1=CN=CC1.F | 277 ± 2 | 36 ± 2 |
| FC1[C]NCC1 | 331 ± 2 | 140 ± 2 |
| [C-]#[N+]CCCF | 338 ± 2 | 64 ± 2 |
| C=CC(F)N=C | 360 ± 2 | 76 ± 2 |
| FC1CC=NC1 | 362 ± 2 | -10 ± 2 |
| C=NCC(=C)F | 378 ± 2 | 85 ± 2 |
| C/C=N\C=C\F | 379 ± 2 | 76 ± 2 |

From NC(=S)C=O.PCS/C=C/S

| product | barrier (kJ/mol) | reaction energy (kJ/mol) |
|---|---|---|
| NC(=S)[C@@H](O)[C@@H](C=S)SCP | 68 ± 3 | -60 ± 3 |

From C/C(=C/F)CS.CCP(S)CS

| product | barrier (kJ/mol) | reaction energy (kJ/mol) |
|---|---|---|
| CCP(S)CSC(C)(CF)CS | 185 ± 4 | -91 ± 4 |
| C/C(=C/F)CS.CC[PH](=S)CS | 201 ± 4 | -27 ± 4 |
| CCP(S)CS[C@@H](F)[C@@H](C)CS | 236 ± 9 | -90 ± 4 |
| CCP(S)[C@@H](S)[C@@H](F)[C@@H](C)CS | 340 ± 4 | -93 ± 4 |